Easiest reactions found, calculated (gas phase, no zero-point energy; products apart; machine-learned potential)

reaction, barrier, reaction energy (kcal/mol)
NC(O)(Br)CCCO>>Br.NC(=O)CCCO,5 ± 1,-3 ± 1
NC(O)(Br)CCCO>>N.O=C(Br)CCCO,38 ± 1,6 ± 1
NC(O)(Br)CCCO>>N=C(Br)CCCO.O,63 ± 1,15 ± 1
NC(O)(Br)CCCO>>N/C(Br)=C\CCO.O,73 ± 1,20 ± 1
Cc1ccc(CC(N)(O)CO)cc1>>Cc1ccc(CC(=O)CO)cc1.N,39 ± 1,10 ± 1
Cc1ccc(CC(N)(O)CO)cc1>>Cc1ccc(CC(=N)CO)cc1.O,52 ± 1,14 ± 1
Cc1ccc(CC(N)(O)CO)cc1>>CC1=CC[C@@]2(C=C1)C[C@](O)(CO)N2,84 ± 2,40 ± 1
Cc1ccc(CC(N)(O)CO)cc1>>Cc1ccc(C)cc1.N=C(O)CO,92 ± 1,14 ± 1
Cc1ccc(CC(N)(O)CO)cc1>>CC1=CC=C2C[C@@](O)(CO)N[C@@H]2C1,97 ± 1,24 ± 1
CC#CC(N)(O)CS>>CC#CC(=O)CS.N,42 ± 1,9 ± 1
CC#CC(N)(O)CS>>CC#CC(=N)CS.O,53 ± 1,10 ± 1
CC#CC(N)(O)CS>>CC1SCC(N)=C1O,56 ± 1,-31 ± 1
CC#CC(N)(O)CS>>CC#C/C(N)=C/S.O,56 ± 1,9 ± 1
CC#CC(N)(O)CS>>CC1=CC(N)(O)CS1,58 ± 1,-33 ± 1
CC#CC(N)(O)CS>>C/C=C1/SCC1(N)O,65 ± 1,-16 ± 1